Easiest reactions found, calculated (gas phase, electronic energies; reactants and products apart; ±0.6 kcal/mol)

**CCN[C@H](O)O[C@@H](C)CC**
* CCC(C)O.CCNC=O, Ea = 36.6 kcal/mol, energy change -2.6 kcal/mol
* CCC(C)OC=O.CCN, Ea = 41.2 kcal/mol, energy change -0.2 kcal/mol
* CCNC(C)CC.O=CO, Ea = 69.9 kcal/mol, energy change -0.4 kcal/mol
* CCNC(O)OCC(C)C, Ea = 133.1 kcal/mol, energy change +1.2 kcal/mol
**C#C/C(N)=C(\O)NN**
* C=C=C(N)C(=O)NN, Ea = 29.7 kcal/mol, energy change -23.3 kcal/mol
* C#C/C(N)=C(\[O-])[NH2+]N, Ea = 39.7 kcal/mol, energy change +15.7 kcal/mol
* C=C=C(N)C1(O)NN1, Ea = 81.6 kcal/mol, energy change +7.5 kcal/mol
**CCCl.CCO**
* CCOCC.Cl, Ea = 53.4 kcal/mol, energy change +2.1 kcal/mol
* CC.CC(O)Cl, Ea = 68.9 kcal/mol, energy change -5.7 kcal/mol
* CCCCO.Cl, Ea = 77.9 kcal/mol, energy change -3.9 kcal/mol